Computed reactions, easiest found (gas phase, electronic energies; closed-shell steps only; machine-learned potential)

C/C=C(\C1CC1)C(C)(C)C

| product | barrier (kJ/mol) | reaction energy (kJ/mol) |
|---|---|---|
| C=C/C=C(\CC)C(C)(C)C | 239 ± 9 | -48 ± 2 |
| C=CC/C(=C\C)C(C)(C)C | 262 ± 9 | -32 ± 2 |
| C/C=C/C(=C\C)C(C)(C)C | 264 ± 9 | -46 ± 2 |
| C=C/C(=C/CC)C(C)(C)C | 270 ± 2 | -16 ± 2 |